Lowest calculated barriers found (electronic energies, gas phase; products apart; closed-shell steps only; from a machine-learned potential, ±0.5 kcal/mol)

C[C@H]1C[C@H](F)NO1

| product | barrier (kcal/mol) | reaction energy (kcal/mol) | kind |
|---|---|---|---|
| CC1CC=NO1.F | 43.3 | 2.1 | loss of hydrogen fluoride |
| CC1C=CNO1.F | 47.3 | 18.2 | loss of hydrogen fluoride |
| C=CCC(F)NO | 70.6 | 13.0 |  |
| C/C=C/C(F)NO | 79.7 | 11.3 |  |